Loss of hydrogen fluoride, calculated (gas phase, no zero-point energy; products apart; closed-shell steps only; machine-learned potential)

reaction energy, barrier in kcal/mol
CC1(C)NC(F)(F)C1PN | CC1(C)N=C(F)C1PN.F | 18.1 ± 0.7 | 50.2 ± 0.7
C=C[C@]1(F)C[C@@H](Br)CN1 | C=CC1=NCC(Br)C1.F | 9.1 ± 0.6 | 37.5 ± 0.6
C[C@H](N)[C@](C)(F)S | C/C(N)=C(\C)S.F | 10.2 ± 0.5 | 55.9 ± 0.5
N#C[C@]1(F)SCSC[C@@H]1CF | C=C1CSCSC1(F)C#N.F | 12.3 ± 0.8 | 66.9 ± 0.8
CC1(F)COCC1=S | C=C1COCC1=S.F | 12.3 ± 0.6 | 60.2 ± 0.6
C/N=C(/N)C(C)F | C=C/C(N)=N\C.F | 14.4 ± 0.5 | 66.2 ± 0.5
CSCCC(=N)C(N)(N)F | CSCCC(=N)C(=N)N.F | 3.7 ± 0.7 | 24.6 ± 0.7
C=C[C@](N)(Cl)[C@@H](F)CO | C=CC(N)(Cl)/C=C/O.F | 15.7 ± 0.6 | 70.5 ± 0.6
CC(F)[SiH2]N | C/C=[SiH]\N.F | 28.4 ± 0.3 | 73.5 ± 0.3
N#C[C@]1(F)SCSC[C@@H]1CF | F.N#CC1=C(CF)CSCS1 | 5.8 ± 0.8 | 59.6 ± 0.8
CC1=C(F)C(F)CSC1=O | Cc1c(F)ccsc1=O.F | -2.2 ± 0.7 | 57.2 ± 0.7
C/N=C(\CO)C(O)F | C=N/C(=C\O)CO.F | 13.6 ± 0.6 | 76.9 ± 0.8
O=CSCCC(O)CF | C=C(O)CCSC=O.F | 11.4 ± 0.6 | 72.8 ± 0.6
C[C@H]1CO[C@@H]([C@H](N)F)C1=O | C[C@H]1CO[C@@H](C=N)C1=O.F | 16.7 ± 0.7 | 52.1 ± 0.7
C/C=C/C[C@H](C)[C@H](C)F | C=CC(C)C/C=C/C.F | 17.2 ± 0.6 | 60.2 ± 0.6
C/N=C(\CO)C(O)F | C/N=C(/C=O)CO.F | 13.7 ± 0.6 | 46.5 ± 0.6
O=C(Cl)C1(F)OCNC=C1O | C=N/C=C(/O)C(=O)C(=O)Cl.F | 16.3 ± 0.8 | 42.1 ± 0.8
CN(F)C(C)(F)CCN | C=NC(C)(F)CCN.F | -33.0 ± 0.6 | 46.6 ± 0.7